Computed activation energies (gas phase, electronic energies; relative to separate molecules; closed-shell steps only; machine-learned potential)

N[C@@H]1C[C@]2(S)CS[C@H]12

| product | barrier (kJ/mol) |
|---|---|
| NC1CSCC(=S)C1 | 247 ± 2 |
| C[C@@H](N)[C@H]1SCC1=S | 277 ± 2 |
| CS[C@H]1C(=S)C[C@H]1N | 309 ± 2 |

---

CC1(S)C=C1S.NC1C=C1C=O

| product | barrier (kJ/mol) |
|---|---|
| C[C@@]1(S)C(=S)[C@@H]1[C@@H]1[C@@H](N)[C@H]1C=O | 52 ± 4 |

---

C=C(C)C1NS1.CCC(=O)SC

| product | barrier (kJ/mol) |
|---|---|
| CCC(OC/C(C)=C1\NS1)SC | 255 ± 4 |

---

CN(S)P(O)CN

| product | barrier (kJ/mol) |
|---|---|
| C[NH+](S)P([O-])CN | 154 ± 2 |
| CN=P(O)(S)CN | 227 ± 9 |
| CN(S)/P=C/N.O | 297 ± 2 |

---

CO/C(F)=C/F.N/C(Cl)=N/S

| product | barrier (kJ/mol) |
|---|---|
| COC(F)(CF)N(S)C(=N)Cl | 127 ± 3 |
| COC(F)(CF)N/C(Cl)=N/S | 177 ± 3 |
| CO[C@@H](F)[C@H](F)N(S)C(=N)Cl | 178 ± 3 |

---

C[BH2-][O+]1CC1CC(C)=O

| product | barrier (kJ/mol) |
|---|---|
| C[BH2-]OC1C[O+]=C(C)C1 | 136 ± 3 |
| CBOCCCC(C)=O | 158 ± 3 |

---

CCC/C(N=S)=N/COC

| product | barrier (kJ/mol) |
|---|---|
| C=N/C(CCC)=N\SOC | 72 ± 9 |

---

COC1NC(F)=C1C

| product | barrier (kJ/mol) |
|---|---|
| CO/C=C(\C)C(=N)F | 98 ± 2 |
| C=O.CC1=CNC1F | 229 ± 2 |